Loss of hydrogen chloride: 6 computed examples (electronic energies, gas phase; reactants and products apart; closed-shell steps only; ±0.6 kcal/mol)

(reaction energy, barrier; kcal/mol)
C/C=C(\C)N(C)C(C)Cl → C=CN(C)/C(C)=C/C.Cl: 19, 22
CS(=O)(=O)Cl.NN → CS(=O)O.Cl.N=N: 21, 47
CC1=CC(C)(Cl)N1 → C=C1C=C(C)N1.Cl: 20, 50
CN(C)C(=O)CCCl → C=CC(=O)N(C)C.Cl: 20, 60
CC(C)CN(C)C(=O)CCCl → C=CC(=O)N(C)CC(C)C.Cl: 20, 61
CC(=O)N(C)CCCl → C=CN(C)C(C)=O.Cl: 14, 62